Loss of methane, calculated (electronic energies, gas phase; products apart; closed-shell steps only; machine-learned potential)

(reaction energy, barrier; eV)
C=CCSSCNC(C)=O>>C.C=CCSSCN=C=O  0.71 ± 0.03  3.73 ± 0.03
[BH3-][O+](C)C(=O)CCCl>>BOC(=O)CCCl.C  -1.65 ± 0.02  2.49 ± 0.03
CNOC(Cl)(OC)C(C)=N>>C.CNOC(Cl)(C#N)OC  0.60 ± 0.03  4.54 ± 0.03
CC(=O)CSSCC1CC1>>C.O=C=CSSCC1CC1  1.07 ± 0.03  3.96 ± 0.03
CP(C)CSSC[Si](C)(C)C>>C.C=[Si](C)CSSCP(C)C  2.33 ± 0.03  4.20 ± 0.03
COC(O)N(C)C(C)C>>C.C=CN(C)C(O)OC  0.69 ± 0.03  3.87 ± 0.09